Computed reactions, easiest found (gas phase, no zero-point energy; reactants and products apart; closed-shell steps only)

reaction, barrier, reaction energy (kcal/mol)
CCC(NS)(OCl)C(=O)F>>CCC(=O)C(=O)F.SNCl  35.3 ± 2.1  -3.0 ± 0.7
CCC(NS)(OCl)C(=O)F>>CCC1(OCl)NSC1=O.F  44.0 ± 0.7  11.3 ± 0.7
CCC(NS)(OCl)C(=O)F>>CC/C(=N/S)C(=O)F.OCl  46.7 ± 0.7  10.6 ± 0.7
CCC(NS)(OCl)C(=O)F>>CC.O=C(F)/C(=N/S)OCl  109.2 ± 0.7  18.6 ± 0.7
CNC(C)(S)CCl>>C[NH2+]C(C)([S-])CCl  31.7 ± 0.5  15.6 ± 0.5
CNC(C)(S)CCl>>CN/C(C)=C/Cl.S  40.6 ± 0.5  17.0 ± 0.5
CNC(C)(S)CCl>>C[NH2+]C(C)(S)[CH-]Cl  66.9 ± 0.5  63.3 ± 0.5
CNC(C)(S)CCl>>CCl.CNC(C)=S  72.7 ± 0.5  2.0 ± 0.5
CNC(C)(S)CCl>>C.CNC(=S)CCl  97.7 ± 0.5  -2.0 ± 0.5
CSC1(C=C=S)NN1>>CS[C@]12NC(=S)[C@H]1N2  44.4 ± 2.1  -18.1 ± 0.6
CSC1(C=C=S)NN1>>CSC(=C=C=S)NN  52.1 ± 0.6  -14.3 ± 0.6
CSC1(C=C=S)NN1>>C#CSNC(=N)SC  55.3 ± 0.6  -17.1 ± 0.6
CSC1(C=C=S)NN1>>C#CS.CSC1=NN1  60.9 ± 0.6  46.8 ± 0.6
CSC1(C=C=S)NN1>>SC1=CC2(NN2)SC1  62.0 ± 0.6  -21.4 ± 0.6
C=NC#CC#N.Oc1nnc(O)[nH]1>>C=NC1=C(C#N)[C@]2(O)N=N[C@@]1(O)N2  30.1 ± 0.9  -9.9 ± 0.9
C=NC#CC#N.Oc1nnc(O)[nH]1>>N#CC#CNCn1nc(O)nc1O  31.2 ± 0.9  -28.8 ± 0.9
C=NC#CC#N.Oc1nnc(O)[nH]1>>C=N/C(=C\C#N)Oc1nnc(O)[nH]1  47.2 ± 0.9  -32.2 ± 0.9
C=NC#CC#N.Oc1nnc(O)[nH]1>>CN=C=C(C#N)Oc1nnc(O)[nH]1  63.2 ± 0.9  -16.1 ± 0.9
C[C@H]1C(=N)[C@@H](N)C1=C=C=O>>CC(C#CC=O)C(=N)C=N  45.2 ± 0.7  -4.9 ± 0.7
C[C@H]1C(=N)[C@@H](N)C1=C=C=O>>C=CC(=N)C(N)C#CC=O  49.0 ± 0.7  4.5 ± 0.7
C[C@H]1C(=N)[C@@H](N)C1=C=C=O>>C[C@H]1C(=N)[C@H]2NC(O)=C=C12  72.2 ± 0.8  29.2 ± 0.7
N[C@]1(OC(=O)C(=O)Cl)C[C@@H]1P>>NC(=O)CC(P)C(=O)C(=O)Cl  31.4 ± 0.8  -30.6 ± 0.8
CC1(F)NC1=S.N#CC1CN=N1>>C[C@]1(F)N[C@@H]1SN1N=C[C@H]1C#N  34.7 ± 0.9  -12.2 ± 0.8
C/C(N=O)=N\S>>C=C(N=[SH+])N[O-]  58.8 ± 2.0  30.6 ± 2.1
CN1C=CSC1.OC/C(O)=N/O>>CN1CSC(N(O)C(=O)CO)C1  33.7 ± 0.8  -23.0 ± 0.8
CN1C=CSC1.OC/C(O)=N/O>>CN1CSCC1N(O)/C(O)=C\O  38.8 ± 0.8  1.1 ± 0.8
CN1C=CSC1.OC/C(O)=N/O>>CN1CS[C@H]([C@@](O)(CO)N=O)C1  39.8 ± 0.8  -3.1 ± 0.8
C=C=C1COBC1C>>BOCC(=C=C)C=C  48.0 ± 0.6  25.1 ± 0.6
C=C=C1COBC1C>>C=CBOCC#CC  53.2 ± 0.6  16.0 ± 0.6
C=C=C1COBC1C>>C=C=C(C)C(C)B=O  91.3 ± 0.6  -15.4 ± 0.6
CCC=C=C(SC)N1CC1>>CC/C=C1\CCN=C1SC  45.6 ± 0.7  -56.6 ± 0.7
CCC=C=C(SC)N1CC1>>CCC#C/C(=N\CC)SC  47.0 ± 2.1  -24.2 ± 0.7
CCC=C=C(SC)N1CC1>>C=S.CCCC#CN1CC1  47.5 ± 0.7  32.6 ± 0.7
CCC=C=C(SC)N1CC1>>C/C=N/C(=C=CCC)SC  54.6 ± 2.1  -19.7 ± 0.7
CCC=C=C(SC)N1CC1>>C1=NC1.CCCC#CSC  58.6 ± 0.7  28.9 ± 0.7
C/C=C1/NCCCC1S>>CCC1=NCCCC1S  62.5 ± 0.6  -3.8 ± 0.6
C/C=C1/NCCCC1S>>C=CCC(S)C(=N)CC  69.4 ± 0.6  11.8 ± 0.6
C/C=C1/NCCCC1S>>C/C=C1/[NH2+]CCC[C-]1S  73.2 ± 0.7  55.1 ± 0.7
C/C=C1/NCCCC1S>>C=CCC(S)/C(N)=C\C  84.9 ± 0.6  17.1 ± 0.6